Computed reactions, easiest found (electronic energies, gas phase; relative to separate molecules; from a machine-learned potential, ±0.6 kcal/mol)

reactant: C=CC1CN1.CNC
product: C[C@H]([C@@H]1CN1)N(C)C
reaction energy: -21.2 kcal/mol
barrier: 47.8 kcal/mol